Computed reactant, transition state and product (gas phase, electronic energies; ±3 kJ/mol)

F[C@H]1CC[C@@H]1C(F)(F)F → F.FC(F)(F)C1=CCC1 (loss of hydrogen fluoride)

Start (Å)
C 0.15 1.19 0.15
C -0.22 0.61 1.53
C -0.41 -0.74 0.84
C 0.46 -0.25 -0.32
F 0.04 -1.85 1.51
C 0.10 -0.64 -1.71
F 0.30 -1.95 -1.92
F -1.18 -0.39 -1.99
F 0.84 0.02 -2.61
H -0.72 1.59 -0.37
H 0.96 1.91 0.10
H -1.06 1.03 2.07
H 0.66 0.57 2.18
H -1.44 -0.92 0.53
H 1.51 -0.51 -0.14

Saddle point (Å), 285 kJ/mol above the start
C 0.16 1.27 0.20
C -0.34 0.58 1.51
C -0.38 -0.72 0.76
C 0.16 -0.14 -0.42
F 1.30 -1.52 1.18
C -0.10 -0.54 -1.82
F -0.19 -1.86 -1.94
F -1.25 -0.02 -2.29
F 0.87 -0.12 -2.64
H -0.58 1.94 -0.23
H 1.12 1.76 0.24
H -1.34 0.89 1.81
H 0.33 0.59 2.37
H -0.92 -1.64 0.95
H 1.16 -0.81 0.15

Product (Å), 75 kJ/mol from the start
C -0.06 1.23 0.19
C -0.48 0.53 1.52
C -0.66 -0.72 0.69
C -0.30 -0.12 -0.45
F 2.50 -0.81 0.95
C -0.23 -0.59 -1.85
F -0.52 -1.89 -1.95
F -1.09 0.08 -2.64
F 0.99 -0.40 -2.37
H -0.73 2.02 -0.14
H 0.97 1.58 0.16
H -1.39 0.92 1.96
H 0.30 0.48 2.28
H -0.99 -1.72 0.93
H 1.68 -0.93 0.55

Bond lengths, start to saddle to product (Å; atoms in order): C3-F5 1.37, 1.91, 3.17; C4-H15 1.09, 1.33, 2.36; F5-H15 2.58, 1.26, 0.92